[1,3] hydrogen shift: 15 computed examples (gas phase, no zero-point energy; closed-shell steps only)

(barrier, reaction energy; kcal/mol)
N#CCC(Br)CC(N)=O>>N#CCC(Br)CC(=N)O  47.7 ± 0.6  +14.2 ± 0.6
CCC1=C(O)OCC(C)C1>>CC[C@@H]1C[C@H](C)COC1=O  55.8 ± 0.4  -16.5 ± 0.4
C#C[SiH](O)C(=O)CC>>C#C/[Si](O)=C(\O)CC  60.7 ± 0.6  +35.6 ± 0.6
C=C=C(O)C(C)(CN)C(C)=S>>C=C=C(O)C(C)(CN)C(=C)S  62.3 ± 0.8  +7.3 ± 0.8
O=[N+]([O-])CCBr>>[O-]/[N+](O)=C\CBr  63.7 ± 0.4  +11.4 ± 0.4
CS(=O)(=O)CC(Br)S(C)(=O)=O>>C=S(=O)(O)C(Br)CS(C)(=O)=O  64.6 ± 0.8  +45.6 ± 0.8
O=CCC(Br)B(O)O>>O/C=C/C(Br)B(O)O  66.5 ± 0.6  +6.0 ± 0.6
C=CCCC(Br)[N+](=O)[O-]>>C=CCC/C(Br)=[N+](\[O-])O  66.6 ± 0.6  +12.6 ± 0.6
O=CCC(Br)Br>>O/C=C/C(Br)Br  66.8 ± 0.5  +6.4 ± 0.4
CC(=O)CC(Br)CCCO>>C/C(O)=C\C(Br)CCCO  67.6 ± 0.7  +9.6 ± 0.7
CC(=O)C(C)COC=O>>C=C(O)C(C)COC=O  70.4 ± 0.4  +11.5 ± 0.4
CC(=O)CCC(Br)C(C)=O>>C=C(O)C(Br)CCC(C)=O  72.5 ± 0.7  +12.3 ± 0.7
CC(=O)CC[C@@H](Br)[C@@H]1CO1>>C/C(O)=C/C[C@@H](Br)[C@@H]1CO1  73.2 ± 0.7  +9.0 ± 0.7
CC(=O)N=C=CC=[N+](C)C>>C=C(O)N=C=CC=[N+](C)C  76.6 ± 0.7  +12.7 ± 0.7
NC1=C(F)CC(OP)S1>>[NH-]C1=C(F)CC(OP)[SH+]1  80.6 ± 0.6  +65.2 ± 0.6